Computed reactions, easiest found (gas phase, electronic energies; relative to separate molecules; products apart, ions in contact; closed-shell steps only; from a machine-learned potential)

# CCCC(=O)Cc1ccncc1

| product | barrier (kcal/mol) | reaction energy (kcal/mol) |
|---|---|---|
| CCC/C(O)=C\c1ccncc1 | 64.5 ± 0.8 | 8.7 ± 0.8 |
| CC/C=C(\O)Cc1ccncc1 | 74.1 ± 0.8 | 10.6 ± 0.8 |


# C=C(CCC)C(Cl)=C=O

| product | barrier (kcal/mol) | reaction energy (kcal/mol) |
|---|---|---|
| CCCC1=C(Cl)C(=O)C1 | 22.9 ± 0.6 | -8.2 ± 0.6 |
| C=C1[C@@H](CC)[C@@]1(Cl)C=O | 49.8 ± 2.1 | 14.8 ± 0.6 |
| C=C1[C@@H](CC)[C@]1(Cl)C=O | 51.4 ± 2.1 | 13.7 ± 0.6 |
| C=C1CCCC(=O)C1Cl | 56.5 ± 0.6 | -27.8 ± 0.6 |


# C=C=CC=C=S.NN(O)COO

| product | barrier (kcal/mol) | reaction energy (kcal/mol) |
|---|---|---|
| C=C=CC(C(O)=S)N(N)COO | 21.6 ± 0.8 | -56.5 ± 0.8 |
| C=C/C=C\C#[S+].[NH-]N(O)COO | 45.8 ± 2.2 | 26.1 ± 2.2 |


# CSCC(=O)Cc1ccc(Cl)cc1

| product | barrier (kcal/mol) | reaction energy (kcal/mol) |
|---|---|---|
| C=C(O)Cc1ccc(Cl)cc1.C=S | 48.5 ± 0.9 | 37.5 ± 0.9 |